Computed reactions and their energies (electronic energies, gas phase; closed-shell steps only)

reactant: CC(C)/[CH:1]=C/[O-:2]
product: CC(C)/[C-:1]=C/[OH:2]
bonds: broken C1-H3; formed O2-H3
reaction energy: 35.6 ± 0.2 kcal/mol

reactant: CC(C)/C=[CH:1]/[O-:2]
product: CC(C)/C=[C-:1]/[OH:2]
bonds: broken C1-H3; formed O2-H3
reaction energy: 38.0 ± 0.3 kcal/mol

reactant: CC(/C=C/[O-:1])[CH3:2]
product: CC(/C=C/[OH:1])[CH2-:2]
bonds: broken C2-H3; formed O1-H3
reaction energy: 52.9 ± 2.0 kcal/mol

reactant: C[CH:2](C)/C=C/[O-:1]
product: C[C-:2](C)/C=C/[OH:1]
bonds: broken C2-H3; formed O1-H3
reaction energy: 39.4 ± 2.0 kcal/mol